Computed reactions, easiest found (electronic energies, gas phase; reactants and products apart; closed-shell steps only)

product, barrier, reaction energy (kcal/mol)

# CC1(C(=O)F)CN=N1
C=C(C)C(=O)F.N#N	26.0 ± 2.1	-62.3 ± 0.6
C=N/N=C(/C)C(=O)F	33.6 ± 0.6	-9.0 ± 0.6
C=N/N=C(\C)C(=O)F	38.4 ± 0.6	-11.2 ± 0.6
C[C@@]12C=NN1[C@@]2(O)F	66.0 ± 0.6	35.4 ± 0.6
CC1(C(=O)F)C=[NH+][N-]1	73.4 ± 0.6	26.0 ± 0.6


# COCN(C)C(=N)O
COCN(C)C(N)=O	31.0 ± 0.6	-14.6 ± 0.6
CNCOC.N=C=O	42.1 ± 0.6	8.0 ± 0.6
COCN(C)C#N.O	70.3 ± 0.6	18.1 ± 0.6
C/N=C(\O)NC.C=O	82.0 ± 0.6	15.6 ± 0.6


# OC1=NOCCC1
O=C1CCCON1	38.4 ± 0.5	-4.1 ± 0.5
N=C(O)CCC=O	55.2 ± 2.1	-33.5 ± 0.5
C=C.C=C(O)N=O	67.5 ± 0.5	48.5 ± 0.5
C=CC/C(O)=N\O	81.0 ± 0.5	10.2 ± 0.5
C=CCC(O)N=O	86.8 ± 0.6	30.4 ± 0.5
CCCON=C=O	95.9 ± 0.5	15.8 ± 0.5


# N[C@@H](CO)[C@@H](C=O)CF
N[C@H]1CO[C@@H](O)[C@H]1CF	41.8 ± 0.6	-5.7 ± 0.6
N=CCO.O/C=C/CF	45.0 ± 0.6	27.5 ± 0.6
[NH3+]C(CO)/C(=C/[O-])CF	53.3 ± 0.6	31.3 ± 0.6
C=C(C=O)C(N)CO.F	59.7 ± 0.6	8.4 ± 0.6
C=C(N)C(C=O)CF.O	77.2 ± 0.6	8.7 ± 0.6
NC(CCF)COC=O	90.2 ± 0.6	-10.5 ± 0.6


# COCC(O)(CN)C(C)(O)O
COCC(O)(CN)C(C)=O.O	46.5 ± 0.8	9.5 ± 0.8
CC(O)(O)C(=O)CCN.CO	74.9 ± 0.8	7.9 ± 0.8
C.COCC(O)(CN)C(=O)O	86.4 ± 0.8	0.2 ± 0.8
C=C(O)O.COCC(O)CN	108.7 ± 0.8	29.8 ± 0.8


# CC(F)C1=C(F)CC1
C=C(F)C(=C)C(C)F	36.6 ± 0.6	-7.9 ± 0.6
C=CC1=C(F)CC1.F	57.5 ± 0.6	11.1 ± 0.6
C/C=C1\CC=C1F.F	67.2 ± 0.6	14.2 ± 0.6
C/C=C1/CC=C1F.F	67.2 ± 0.7	14.4 ± 0.6
CC=C=C(F)CCF	99.2 ± 2.1	10.7 ± 0.6


# CC#CSN(C)CC
C/C=N\C.CC=C=S	36.7 ± 0.6	1.5 ± 0.6
C=NCC.CC=C=S	37.9 ± 0.6	2.0 ± 0.6
C=C=C=S.CCNC	51.6 ± 0.6	19.0 ± 0.6
C=C.CC#CSNC	75.7 ± 0.6	23.2 ± 0.6


# NN.O=P(O)(O)OCc1ccccc1
NNP(=O)(O)OCc1ccccc1.O	48.7 ± 1.0	3.6 ± 1.0


# CC1CCCC(=S)C1=O
CC1CCC=C(S)C1=O	59.4 ± 0.6	-6.8 ± 0.6
C=CCC(C)C(=O)C=S	67.7 ± 0.7	24.1 ± 0.6
CC1=C(O)C(=S)CCC1	71.9 ± 0.6	-6.3 ± 0.7
C[C@@H]1CCC=C2S[C@@]21O	72.8 ± 0.6	27.1 ± 0.6
C=CCC(=S)/C(O)=C/C	75.1 ± 0.6	20.3 ± 0.7
C=CCC(C)C(O)=C=S	80.4 ± 0.7	40.7 ± 0.7
C[C@@H]1C[C@@H]2C[C@]2(S)C1=O	81.2 ± 2.1	8.2 ± 0.7


# NC1(/C=C/S)C=NC1
C=N/C=C(N)\C=C\S	24.9 ± 0.6	-15.3 ± 0.6
C=N/C=C(N)/C=C/S	34.6 ± 0.6	-18.0 ± 0.6
NC1(CC=S)C=NC1	59.5 ± 0.6	0.0 ± 0.6
N[C@@]12C=N[C@@H]1[C@H](S)C2	72.8 ± 0.6	2.5 ± 0.6


# CN1C(=O)C(C)(Cl)CC1=S
CC1=CC(=S)N(C)C1=O.Cl	55.2 ± 0.7	13.1 ± 0.7
C=C1CC(=S)N(C)C1=O.Cl	57.5 ± 0.7	16.4 ± 0.7
CN1C(=O)C(C)(Cl)C=C1S	65.3 ± 0.7	18.9 ± 0.7
CSC1=NC(=O)C(C)(Cl)C1	73.1 ± 0.7	12.2 ± 0.7
CN1C(=O)C(CCl)CC1=S	77.2 ± 0.8	-0.6 ± 0.7
COC1=NC(=S)CC1(C)Cl	80.8 ± 0.7	27.0 ± 0.7
C[NH+]1C(=O)C(C)(Cl)C=C1[S-]	89.2 ± 0.7	44.4 ± 0.7
CNC(=O)C(C)(Cl)C=C=S	89.4 ± 0.7	34.9 ± 0.7


# BCNC(=C)C.CC(N)N=C=N
CC(N)[N+]12[BH2-]CNC1(C)CC2=N	28.1 ± 0.8	-37.7 ± 0.8